Isomers, calculated energies in kJ/mol (electronic energies, gas phase; best shapes found; ±2 kJ/mol)

| isomer | energy |
|---|---|
| N/C=N/OCC1=CP1 | 0 |
| C=C1P[C@H]1[C@@H](N)N=O | 10 |
| C=C1P[C@H]1[C@H](N)N=O | 16 |